[1,3] shift of a group, calculated reaction energy (gas phase, electronic energies; closed-shell steps only)

(reaction energy; eV)
N#CC(=C=O)ON=O → N#CC(=O)C(=O)N=O: -0.41 ± 0.09
O=C=C(CS)NO → N=C(CS)C(=O)O: -2.91 ± 0.02
O=C=C[C@@]1(F)C[C@H]1Cl → O=C1C=C(F)CC1Cl: -1.49 ± 0.02
O=[N+]([O-])[C@@H]1O[C@@H]1CCl → [O-][N+]1=COC(CCl)O1: 0.00 ± 0.02
CC(C)[C@@H]1O[C@H]1[N+](=O)[O-] → CC(C)C1OC=[N+]([O-])O1: 0.00 ± 0.03
COCC(=C=O)C(C)=S → COCC(=C=S)C(C)=O: 0.10 ± 0.03
CC#C[C@@H]1O[C@H]1N(C)C → CC1=C=CC(N(C)C)O1: 0.45 ± 0.03
CC1OC=CS1 → C[C@@H]1O[C@H]1C=S: 0.88 ± 0.02
C#C[C@@H]1O[C@@H]1[SiH3] → [SiH3]C1C=C=CO1: 0.45 ± 0.02
C=C1NCOC1O → OCC1=COCN1: 0.36 ± 0.02